Lowest calculated barriers found (electronic energies, gas phase; products apart; ±0.7 kcal/mol)

reaction, reaction energy, barrier (kcal/mol)
F[C@@H]1N[C@@H](Cl)C(=S)C1=C=S>>Cl.FC1N=CC(=S)C1=C=S,12.3,29.1
F[C@@H]1N[C@@H](Cl)C(=S)C1=C=S>>F.S=C=C1C=NC(Cl)C1=S,9.6,41.1
F[C@@H]1N[C@@H](Cl)C(=S)C1=C=S>>FC1NC(Cl)=C(S)C1=C=S,5.0,68.8
F[C@@H]1N[C@@H](Cl)C(=S)C1=C=S>>FC1=C2[C]SS[C@H]2[C@H](Cl)N1,17.6,81.3
C/C(=C/N)C(=O)NON>>C/C(=C/N)C(=N)O.N=O,3.9,30.2
C/C(=C/N)C(=O)NON>>CC(=C/N)/C(O)=N/ON,4.0,45.0